Isomers, calculated energies in kcal/mol (electronic energies, gas phase; best shapes found; machine-learned potential, ±0.6 kcal/mol)

isomer,energy
COC(F)C/C=C/[SiH2]O,0.0
COC(F)CCC(=O)[SiH3],34.7
COC(F)C/C=C(/O)[SiH3],41.3